Calculated reaction energies (gas phase, no zero-point energy; products apart; closed-shell steps only; machine-learned potential, ±0.03 eV)

Reactant: CCC(C)SCCSC
Product: C=CCC.CSCCS
Reaction energy: +1.01 eV

Reactant: CCC(C)SCCSC
Product: CCCC.CSCC=S
Reaction energy: +0.87 eV

Reactant: CCC(C)SCCSC
Product: C=CSC.CCC(C)S
Reaction energy: +0.87 eV

Reactant: CCC(C)SCCSC
Product: C=S.CCSC(C)CC
Reaction energy: +1.10 eV

---

Reactant: CS[C@@H]([SiH3])[C@@H](C=S)C(C)C
Product: CC(C)C1CS[S+](C)[C-]1[SiH3]
Reaction energy: +0.79 eV

Reactant: CS[C@@H]([SiH3])[C@@H](C=S)C(C)C
Product: CS[SiH2]CC(C=S)C(C)C
Reaction energy: -1.10 eV

Reactant: CS[C@@H]([SiH3])[C@@H](C=S)C(C)C
Product: C.CC(C)[C@@H]1[C@H]2S[SiH2][C@@H]1S2
Reaction energy: -0.82 eV

Reactant: CS[C@@H]([SiH3])[C@@H](C=S)C(C)C
Product: CSC[C@@H](C=S)[C@@H](C)C[SiH3]
Reaction energy: +0.01 eV

---

Reactant: CCP1C(=O)CC1(C)C
Product: C=C(C)C.CCP=C=O
Reaction energy: +0.90 eV

Reactant: CCP1C(=O)CC1(C)C
Product: C=C=O.CCP=C(C)C
Reaction energy: +1.34 eV

Reactant: CCP1C(=O)CC1(C)C
Product: C=C.CC1(C)CC(O)=P1
Reaction energy: +1.51 eV

Reactant: CCP1C(=O)CC1(C)C
Product: CCP1C(O)=CC1(C)C
Reaction energy: +0.50 eV